Calculated reaction energies (gas phase, electronic energies; reactants and products apart; closed-shell steps only; ±0.8 kcal/mol)

Reactions of N/N=N\C/N=C(\N)C=O

| product | reaction energy (kcal/mol) | kind |
|---|---|---|
| N=[N+]=NCN/C(N)=C/[O-] | +28.6 | [1,5] hydrogen shift |


Reactions of C/C=C(\N)CC/C(C)=N/O

| product | reaction energy (kcal/mol) | kind |
|---|---|---|
| C=C(N)C(C)N(O)C(=C)C | +17.5 | [3,3] sigmatropic shift |
| C.C/C=C1/CC/C(=N/O)N1 | 0.0 | loss of methane |


Reactions of CC(C)(S)[C@H]1OC[C@@H]1[SiH2]O

| product | reaction energy (kcal/mol) | kind |
|---|---|---|
| C=O.CC(C)(S)/C=C/[SiH2]O | +12.8 | retro-[2+2] cycloaddition |
| C=C[SiH2]O.CC(C)(S)C=O | +7.3 | retro-[2+2] cycloaddition |
| C=CC(O[SiH2]O)C(C)(C)S | -33.6 |  |
| CC(C)=S.O[SiH2]C1COC1 | +27.7 |  |
| CC(C)(S)/C=C(/CO)[SiH2]O | -3.0 |  |


Reactions of C/C=N\OC(C)(C)CSN

| product | reaction energy (kcal/mol) | kind |
|---|---|---|
| C=C(C)CSN.CCN=O | +34.8 |  |


Reactions of C#CCSN=C.C=C1CCP1

| product | reaction energy (kcal/mol) | kind |
|---|---|---|
| C=NSC/C=C/CC1=PCC1 | -43.4 | addition |
| C=NSCC(=C)CC1=PCC1 | -45.3 | addition |
| C=NSC=C=CCC1CCP1 | -27.7 | addition |
| C=NSC=C=CC1(C)CCP1 | -31.2 | addition |
| C=NSCC(=C)CC1=CCP1 | -42.5 | addition |
| C=NSC/C=C\P1CCC1=C | -44.0 | addition |
| C=NSCC(=C)C1CC(=C)P1 | -41.3 | addition |


Reactions of CN1[C@](N)(ON)[C@@H]2NN[C@@]21O

| product | reaction energy (kcal/mol) | kind |
|---|---|---|
| CN1C(=O)[C@@H](NN)[C@@]1(N)ON | -30.9 |  |
| CN(C(=N)O)C(N)(C=N)ON | -42.8 |  |
| C/N=C(\O)NN/C=C(/N)ON | -17.2 |  |
| CN1C(=N)[C@@H]2NN[C@@]21O.NO | +11.2 |  |